Computed reactions, easiest found (electronic energies, gas phase; products apart; ±0.6 kcal/mol)

C=N[C@@H](O)[C@@H](Cl)C#CN
- NC(=C=CCl)C/N=C/O: Ea = 29.3 kcal/mol, reaction energy -15.8 kcal/mol
- C=[NH+][C@@H](O)[C@@H](Cl)C#C[NH-]: Ea = 40.1 kcal/mol, reaction energy 39.7 kcal/mol
- C=NC=O.NC=C=CCl: Ea = 42.0 kcal/mol, reaction energy 11.2 kcal/mol